Addition, calculated barrier and reaction energy (gas phase, electronic energies; relative to separate molecules; closed-shell steps only; machine-learned potential)

(barrier, reaction energy; kJ/mol)
- CC(=O)O/C=C/C=O.CN → CNC(/C=C\O)OC(C)=O: 48 ± 3, -74 ± 3
- N#C/C=C\C=O.O=CO → N#C/C=C\C(O)OC=O: 51 ± 3, -44 ± 3
- C=P(C)(C)C.CC(=O)CCN → C=C(CCN)OP(C)(C)(C)C: 53 ± 3, -51 ± 3
- CC/C=C/C=O.O → CCC(O)/C=C\O: 107 ± 1, -18 ± 1
- C/C(O)=N/N.C=C(Cl)C1C=N1 → C[C@@](O)(N=N)[C@](C)(Cl)[C@@H]1C=N1: 138 ± 3, -51 ± 3
- Cl.O=C/C=C\Oc1ccccc1 → O=C/C=C\OC1(Cl)C=CC=CC1: 171 ± 4, +62 ± 4
- COC/C=C\C=O.CS → COCC(/C=C\O)CS: 204 ± 3, -80 ± 3
- C=CC/C=C\C=O.O=CO → C=CCCC(C=O)OC=O: 233 ± 2, -55 ± 2
- CC/C=C\C=O.N → CCCC(N)C=O: 263 ± 2, -59 ± 2
- C=CN(C)C.NCC(N)=O → CN(C)CCNCC(N)=O: 374 ± 3, -46 ± 3